Computed barriers and reaction energies (gas phase, electronic energies; products apart)

reactant: C[C@@H]1O[C@H]2[N:2]([CH2:1]1)[O:3]2
product: C[C@@H]1O[C@H]([OH:3])[N:2]=[CH:1]1
bonds: broken C1–H4, N2–O3; formed O3–H4
barrier: 45.1 ± 2.1 kcal/mol
reaction energy: -44.1 ± 0.5 kcal/mol

reactant: C[C@@H]1O[C@H:4]2[N:2]([CH2:1]1)[O:3]2
product: CC(O[CH:4]=[O:3])[CH:1]=[NH:2]
bonds: broken C1–H5, N2–O3, N2–C4; formed N2–H5
barrier: 47.5 ± 0.5 kcal/mol
reaction energy: -46.0 ± 0.5 kcal/mol

reactant: C1N2O[C@H]2[O:3][C@H:2]1[CH3:1]
product: C(N1OC1[OH:3])[CH:2]=[CH2:1]
bonds: broken C1–H4, C2–O3; formed O3–H4
barrier: 69.4 ± 0.5 kcal/mol
reaction energy: 13.2 ± 0.5 kcal/mol

reactant: C[C@H:1]1CN2[O:2][C@H:3]2[O:4]1
product: C[CH:1]1CN([CH:3]=[O:4])[O:2]1
bonds: broken C1–O4, O2–C3; formed C1–O2
barrier: 70.7 ± 0.6 kcal/mol
reaction energy: 2.2 ± 0.5 kcal/mol

reactant: N1=N[CH2:3]O[CH:2]1[Br:1]
product: [BrH:1].n1n[cH:3]o[cH:2]1
bonds: broken Br1–C2, C3–H4; formed Br1–H4
barrier: 32.1 ± 0.4 kcal/mol
reaction energy: -7.2 ± 0.4 kcal/mol

reactant: C1O[CH:2]([Br:1])N=[N:3]1
product: C1O[CH:2]=N[N:3]1[Br:1]
bonds: broken Br1–C2; formed Br1–N3
barrier: 46.2 ± 2.1 kcal/mol
reaction energy: 17.6 ± 0.4 kcal/mol

reactant: BrC1N=[N:1][CH2:2]O1
product: BrC1[N-][NH+:1]=[CH:2]O1
bonds: broken C2–H3; formed N1–H3
barrier: 57.2 ± 0.5 kcal/mol
reaction energy: 12.8 ± 0.4 kcal/mol

reactant: Br[CH:1]1N=N[CH2:2]O1
product: Br[c:1]1nn[cH:2]o1.[H:3][H:4]
bonds: broken C1–H3, C2–H4; formed H3–H4
barrier: 60.4 ± 0.5 kcal/mol
reaction energy: 15.3 ± 0.4 kcal/mol